Easiest reactions found, calculated (gas phase, electronic energies; ±2 kcal/mol)

From CN1C=C=NC1Cl
- C/N=C/[C]/N=C\Cl: barrier 13.8 kcal/mol   ΔE = -9.9 kcal/mol  (ring opening)
- Cn1cnc(Cl)c1: barrier 19.5 kcal/mol   ΔE = -79.5 kcal/mol  ([1,3] shift of a group)
- Cn1c[c-][nH+]c1Cl: barrier 33.2 kcal/mol   ΔE = -32.1 kcal/mol  ([1,2] hydrogen shift)